[1,3] hydrogen shift: 6 computed examples (gas phase, electronic energies; closed-shell steps only; from a machine-learned potential, ±0.6 kcal/mol)

barrier in kcal/mol
- CC(=O)C(C)OO → C=C(O)C(C)OO: 71.1
- C=C=N/N=C(\C)CC → C=C=NN/C(C)=C\C: 68.7
- O=C(C(F)F)C1CO1 → OC(=C(F)F)C1CO1: 78.3
- CN(O)C(N)(O)C(N)=O → CN(O)C(N)(O)C(=N)O: 51.1
- CC(C=O)C(F)(F)Br → C/C(=C/O)C(F)(F)Br: 69.7
- CP(C)C(=O)C1CO1 → CP(C)/C(O)=C1/CO1: 68.0